Calculated barriers for different R in [R]C(C)=N with 1,3-butadiene ([4+2] cycloaddition) (gas phase, electronic energies; relative to separate molecules; lowest routes found; from a machine-learned potential, ±0.7 kcal/mol)

R = dihydroxyboryl: C=CC=C.CC(=N)B(O)O → CC1(B(O)O)CC=CCN1

| R | barrier (kcal/mol) | reaction energy (kcal/mol) |
|---|---|---|
| cyanomethyl | 29.2 | -31.8 |
| dihydroxyboryl | 25.4 | -28.0 |
| chloromethyl | 28.0 | -31.0 |
| bromo | 31.5 | -34.1 |
| methylsulfinyl | 27.4 | -30.6 |